Calculated reactions, lowest barriers found (electronic energies, gas phase; products apart; closed-shell steps only)

reaction, barrier, reaction energy (kcal/mol)
CP1CN[C@@](C)(Cl)[C@@H]1C=O>>CC1=NCP(C)C1C=O.Cl,16 ± 1,10 ± 1
C=C(C)C(O)[SiH2]C>>C=C(C)[C@@H]1O[Si@H]1C.[H][H],62 ± 1,18 ± 1
C=C(C)C(O)[SiH2]C>>C[SiH2]C1OC1(C)C,66 ± 1,7 ± 1
C=C(C)C(O)[SiH2]C>>C=C(C)/C=[SiH]/C.O,70 ± 1,23 ± 1
C=C(C)C(O)[SiH2]C>>C=CC.C[SiH2]C=O,92 ± 1,22 ± 1
C=C=NC1(CC)CN(O)O1>>C=C=NC(=O)CC.C=NO,34 ± 2,-32 ± 1
C=C=NC1(CC)CN(O)O1>>C=C=NC(O)(CC)CN=O,38 ± 1,-27 ± 1
C=C=NC1(CC)CN(O)O1>>C=C(O)/N=C(/CC)CN=O,39 ± 1,-34 ± 1
C=C=NC1(CC)CN(O)O1>>C=C=NC(C)(CC)ON=O,96 ± 1,-22 ± 1
C[C@@H]1C[C@H]1SSC=O>>CC(CC=S)OC=S,61 ± 1,6 ± 1
C[C@@H]1C[C@H]1SSC=O>>CC1CC1=S.OC=S,62 ± 1,37 ± 1
C[C@@H]1C[C@H]1SSC=O>>CC(CC=S)SC=O,67 ± 2,-2 ± 1